Loss of methane: 12 computed examples (electronic energies, gas phase; products apart; closed-shell steps only; from a machine-learned potential)

barrier, reaction energy in kcal/mol
CCC1(C)CC=CC1 → C.CCC1=CC=CC1: 90.7 ± 2.0, 14.7 ± 0.3
C[C@H]1CC=C(O)[C@@]1(C)Cl → C.CC1C=CC(O)=C1Cl: 80.3 ± 0.6, 19.2 ± 0.6
C[C@H]1CC[C@](C)(N)SCS1 → C.CC1CCC(=N)SCS1: 84.1 ± 2.1, 11.6 ± 0.7
COCOC(CNO)C(C)=O → C.CC(=O)C(CNO)OC=O: 92.6 ± 2.1, -13.3 ± 0.8
CCN1CCC(C)(N)C1 → C.CCN1CCC(=N)C1: 87.1 ± 2.1, 14.6 ± 0.6
CC/C(C)=C(\O)NO → C.C=C(C)C(=O)NO: 61.8 ± 0.6, -3.6 ± 0.6
CC/C=C(\C)C(F)(Br)[SiH2]C → C.C=CC(=C)C(F)(Br)[SiH2]C: 80.0 ± 2.1, 22.6 ± 0.7
CCC1=CCC1C → C.CCC1=CC=C1: 98.0 ± 2.0, 56.3 ± 0.3
CCC1=C(CC)C(C)(F)CO1 → C.C=C1/C(=C\C)OCC1(C)F: 82.9 ± 2.1, 25.1 ± 0.8
CCCC(C)ONC → C.C=CC(C)ONC: 96.3 ± 2.1, 22.6 ± 0.6
CC(O)C[SiH2]CN → C.NC[SiH2]CC=O: 87.2 ± 0.5, 9.6 ± 0.5
CCC(C)(CC)NC → C.CCC(CC)=NC: 94.2 ± 2.1, 11.3 ± 0.6